Computed reactions, easiest found (gas phase, electronic energies; relative to separate molecules; products apart, ions in contact; closed-shell steps only; machine-learned potential)

reaction, barrier, reaction energy (kcal/mol)
CP(Cl)C#CCBr>>C=C=C(Br)P(C)Cl,48.6 ± 2.1,0.2 ± 0.5
CP(Cl)C#CCBr>>CP=C=C(Cl)CBr,56.6 ± 0.5,17.7 ± 0.5
CP(Cl)C#CCBr>>CP=C=C=CBr.Cl,61.1 ± 0.5,40.8 ± 0.5
CP(Cl)C#CCBr>>C=PC#CCBr.Cl,62.8 ± 0.5,37.9 ± 0.5
CP(Cl)C#CCBr>>CP(Cl)#C/C=C\Br,69.7 ± 0.5,34.5 ± 0.5
CP(Cl)C#CCBr>>CP1=C(Cl)C=1CBr,73.1 ± 2.1,21.5 ± 0.5
C[C@H](F)[C@H]1O[C@]1(C)N>>CC(=N)[C@H](O)[C@H](C)F,33.9 ± 0.6,-12.2 ± 0.6
C[C@H](F)[C@H]1O[C@]1(C)N>>C=C(N)[C@H](O)[C@H](C)F,42.2 ± 0.6,-7.7 ± 0.6
C[C@H](F)[C@H]1O[C@]1(C)N>>C=C[C@H]1O[C@]1(C)N.F,61.5 ± 0.6,14.7 ± 0.6
C[C@H](F)[C@H]1O[C@]1(C)N>>C[C@H]1O[C@H]1[C@](C)(N)F,62.1 ± 0.6,-0.3 ± 0.6
C[C@H](F)[C@H]1O[C@]1(C)N>>C/C(F)=C\C(C)(N)O,69.2 ± 0.6,-9.5 ± 0.6
C[C@H](F)[C@H]1O[C@]1(C)N>>C/C=C1/OC1(C)N.F,71.4 ± 0.6,18.4 ± 0.6
C=C(S)C(C)(C)CBr>>CC(=S)C(C)(C)CBr,53.8 ± 0.6,-4.2 ± 0.6
C=C(S)C(C)(C)CBr>>CC(C)(CBr)C1CS1,56.2 ± 2.1,-3.7 ± 0.6
C=C(S)C(C)(C)CBr>>CC1(C)CC1(S)CBr,61.2 ± 0.6,4.8 ± 0.6
C=C(S)C(C)(C)CBr>>C#CC(C)(C)CBr.S,85.6 ± 0.6,33.0 ± 0.6
C=C(S)C(C)(C)CBr>>C=C(S)CC(C)CBr,135.0 ± 0.7,-1.0 ± 0.6
CC=C=NC#CC(N)CS>>CC=C=[N+]=C=C=CN.C[S-],77.2 ± 0.8,40.5 ± 0.7
CC=C=NC#CC(N)CS>>C#CN=C=CC.N=CCS,77.7 ± 0.7,21.9 ± 0.7
C=C1CC(CS)=N1>>C=C=NC(=C)CS,40.7 ± 0.5,3.2 ± 0.5
C=C1CC(CS)=N1>>CC1=NC2(CS2)C1,48.5 ± 0.5,-4.2 ± 0.5
C=C1CC(CS)=N1>>C=C(C)/N=C1/CS1,66.8 ± 0.5,-2.8 ± 0.5
C=C1CC(CS)=N1>>CC1=N/C(=C/S)C1,76.6 ± 0.5,-2.9 ± 0.5
C=C1CC(CS)=N1>>CC1=CC(CS)=N1,84.3 ± 0.5,28.5 ± 0.5
CCC(C)C1=NN=CNC1>>CCC(C)C1=CNCN=N1,60.9 ± 0.7,8.1 ± 0.7
CCC(C)C1=NN=CNC1>>C=C(/N=N/C=N)C(C)CC,64.6 ± 2.2,19.1 ± 0.7
CCC(C)C1=NN=CNC1>>CC[C@H](C)[C@@]12CN1CN=N2,69.0 ± 0.7,18.8 ± 0.7
CCC(C)C1=NN=CNC1>>CC[C@H](C)[C@@H]1N=N[C@@H]2N[C@H]12,73.5 ± 2.1,22.2 ± 0.7
CP1COCCN1>>C=PCOCCN,60.2 ± 0.5,32.2 ± 0.5
CP1COCCN1>>C=CNP(C)CO,78.0 ± 0.5,6.5 ± 0.5
CP1COCCN1>>C.C1COCP=N1,94.3 ± 0.5,26.5 ± 0.5
CP1COCCN1>>CC1NP(C)CO1,97.7 ± 0.5,-6.6 ± 0.5
CP1COCCN1>>COCC/N=P/C,110.6 ± 0.5,22.6 ± 0.5
CP1COCCN1>>COCC/N=P\C,111.3 ± 0.5,23.7 ± 0.5
C[C@]1(O)O[C@]1(/C=C\O)CCl>>CC(O)(O)/C(=C\C=O)CCl,20.9 ± 0.7,-10.4 ± 0.7
C[C@]1(O)O[C@]1(/C=C\O)CCl>>CC(=O)C(O)(/C=C\O)CCl,43.5 ± 0.7,-8.9 ± 0.7
N/C=C\C(=O)O.NC1=CC=NC1>>N/C=C\[C@H](O)O[C@@H]1C=C(N)C=N1,64.5 ± 0.8,23.5 ± 0.9
C/C(=C\S)C(C)(N)OO>>CC(=N)/C(C)=C/S.OO,44.5 ± 0.6,14.2 ± 0.6
C/C(=C\S)C(C)(N)OO>>C[C@H](C=[SH+])[C@](C)(N)O[O-],61.7 ± 2.1,47.1 ± 2.1
C=NC12ON=C1COC2=N>>C=NC1=C(N=O)COC1=N,23.8 ± 0.8,-21.1 ± 0.7
C=NC12ON=C1COC2=N>>C=NC(=O)C(=N)OCC#N,27.2 ± 2.1,-66.1 ± 0.7
C=NC12ON=C1COC2=N>>C/N=C1\ON=C1COC#N,52.3 ± 0.9,-5.3 ± 0.7
CCC(S)CO.CN/C=C\CS>>CCC(C)S.CN/C=C\[C]S.O,97.2 ± 0.8,41.4 ± 0.8